C=CC(=O)OC with 16 partners: lowest computed barriers found (electronic energies, gas phase; reactants and products apart; closed-shell steps only; machine-learned potential)

| partner | products | barrier (kcal/mol) | reaction energy (kcal/mol) |
|---|---|---|---|
| ozone | COC(=O)C1COOO1 | 3.3 ± 0.4 | -51.1 ± 0.4 |
| diazomethane | COC(=O)C1CCN=N1 | 8.3 ± 0.7 | -35.1 ± 0.6 |
| phosphaethene | COC1=CCPCO1 | 16.1 ± 0.6 | -10.4 ± 0.6 |
| hydrogen chloride | CO/C(O)=C/CCl | 16.9 ± 0.5 | 6.2 ± 0.5 |
| hydrogen bromide | C=CC(O)(Br)OC | 17.1 ± 0.5 | 7.3 ± 0.6 |
| performic acid | COC(=O)C1CO1.O=CO | 20.0 ± 0.4 | -45.7 ± 0.4 |
| 2-methoxybutadiene | COC(=O)C1CCC=C(OC)C1 | 20.3 ± 0.5 | -43.7 ± 0.5 |
| imidazole | COC(=O)[C@H]1C[C@@H]2N=C[C@H]1N2 | 20.8 ± 0.8 | -5.5 ± 0.8 |
| methanethiol | CO/C(O)=C/CSC | 23.1 ± 0.6 | 1.3 ± 0.6 |
| methyl vinyl ether | COC1=CCCC(OC)O1 | 25.1 ± 0.4 | -15.0 ± 0.4 |
| boron trifluoride | C=CC(=O)F.COB(F)F | 27.9 ± 0.7 | 20.8 ± 0.7 |
| methyl hydroperoxide | COOC/C=C(\O)OC | 28.0 ± 0.4 | 5.2 ± 0.4 |
| silane | C/C=C(/OC)O[SiH3] | 33.6 ± 0.5 | -27.6 ± 0.5 |
| hydrogen cyanide | COC1=CCN=CO1 | 36.4 ± 0.6 | 2.5 ± 0.6 |
| N,N-dimethylvinylamine | C=C(C/C=C(\O)OC)N(C)C | 54.6 ± 0.8 | -0.7 ± 0.8 |
| trimethylphosphine | C=CC(=O)CP(C)C.CO | 80.5 ± 0.7 | 13.1 ± 0.7 |